Easiest reactions found, calculated (electronic energies, gas phase; products apart, ions in contact; closed-shell steps only)

# CC[C@@H]1CON=C([C@H](C)Br)C1
1. Br.C=CC1=NOCC(CC)C1; barrier 48.8 ± 0.8 kcal/mol   ΔE +20.1 ± 0.8 kcal/mol
2. C=C[C@@]1(Br)C[C@H](CC)CON1; barrier 57.7 ± 0.8 kcal/mol   ΔE +16.6 ± 0.8 kcal/mol
3. C=C(N=O)C(C)Br.C=CCC; barrier 68.2 ± 0.8 kcal/mol   ΔE +50.8 ± 0.8 kcal/mol
4. C=C(CC)C[C@H](N=O)[C@H](C)Br; barrier 83.2 ± 0.8 kcal/mol   ΔE +27.7 ± 0.8 kcal/mol
5. C=C(CC)C/C(=N\O)C(C)Br; barrier 83.2 ± 0.8 kcal/mol   ΔE +8.3 ± 0.8 kcal/mol
6. CC[C@H](C)/C=C(\N=O)[C@H](C)Br; barrier 94.9 ± 0.8 kcal/mol   ΔE +24.0 ± 2.1 kcal/mol

# COC[N+]#CCN
1. C=O.C[NH2+]CC#N; barrier 26.2 ± 0.5 kcal/mol   ΔE -16.2 ± 0.5 kcal/mol
2. C[O+]1CN=C1CN; barrier 33.6 ± 0.5 kcal/mol   ΔE +25.7 ± 0.5 kcal/mol
3. [NH3+]CC1=NCOC1; barrier 37.1 ± 0.5 kcal/mol   ΔE -28.7 ± 0.5 kcal/mol
4. C[OH+]CN=C=CN; barrier 38.9 ± 0.5 kcal/mol   ΔE +30.4 ± 0.5 kcal/mol
5. C=O.C[N+]#CCN; barrier 60.1 ± 0.5 kcal/mol   ΔE -2.6 ± 0.5 kcal/mol